Easiest reactions found, calculated (gas phase, no zero-point energy; products apart, ions in contact; closed-shell steps only)

CC(N)(F)/C(C=O)=C/O
→ CC(=N)/C(C=O)=C/O.F: activation energy 41.2 ± 0.6 kcal/mol   ΔE = +14.8 ± 0.6 kcal/mol
→ CC(N)(F)C(C=O)C=O: activation energy 66.3 ± 0.6 kcal/mol   ΔE = +8.3 ± 0.6 kcal/mol
→ CC(=N)F.OC=C=CO: activation energy 72.9 ± 0.6 kcal/mol   ΔE = +51.7 ± 0.6 kcal/mol
→ C[C@@]1(F)N[C@@H](O)/C1=C/O: activation energy 90.1 ± 0.7 kcal/mol   ΔE = +29.4 ± 0.6 kcal/mol
→ CC(=N)F.O=C/C=C\O: activation energy 99.1 ± 0.6 kcal/mol   ΔE = +26.7 ± 0.6 kcal/mol
→ C.N=C(F)/C(C=O)=C/O: activation energy 106.8 ± 2.1 kcal/mol   ΔE = +14.1 ± 0.6 kcal/mol

CC1=CCCC(C(O)F)=C1N
→ CC1=CCCC(C=O)=C1N.F: activation energy 26.1 ± 0.8 kcal/mol   ΔE = -1.1 ± 0.8 kcal/mol
→ CC1=C(N)C(C(O)F)=CCC1: activation energy 44.9 ± 0.8 kcal/mol   ΔE = -1.9 ± 0.8 kcal/mol
→ CC1=CCCC(C=O)C1=N.F: activation energy 52.7 ± 0.8 kcal/mol   ΔE = +7.6 ± 0.8 kcal/mol
→ CC1=C(N)/C(=C/F)CCC1O: activation energy 74.5 ± 0.8 kcal/mol   ΔE = +7.4 ± 0.8 kcal/mol

CCC1(CC)CCO1
→ C=C(CC)CC.C=O: activation energy 59.2 ± 0.4 kcal/mol   ΔE = +14.4 ± 0.3 kcal/mol
→ C=C.CCC(=O)CC: activation energy 64.0 ± 0.3 kcal/mol   ΔE = +3.2 ± 0.3 kcal/mol
→ CCC1(CC)[CH-]C[OH+]1: activation energy 92.9 ± 0.3 kcal/mol   ΔE = +88.6 ± 0.3 kcal/mol

C=CC(=S)CCN
→ C=CC(=C)S.C=N: activation energy 36.8 ± 0.5 kcal/mol   ΔE = +26.2 ± 0.5 kcal/mol
→ C/C=C(/S)CC=N: activation energy 49.9 ± 2.1 kcal/mol   ΔE = -1.4 ± 0.5 kcal/mol
→ C/C=C1\CC(N)S1: activation energy 49.9 ± 2.1 kcal/mol   ΔE = -4.0 ± 0.5 kcal/mol
→ C=CC(=S)C=C.N: activation energy 56.4 ± 0.5 kcal/mol   ΔE = +14.4 ± 0.5 kcal/mol
→ CC1NCCC1=S: activation energy 57.0 ± 0.5 kcal/mol   ΔE = -11.9 ± 0.5 kcal/mol

C=C(C)C1C(C)=C1S
→ CC(=C=S)C=C(C)C: activation energy 21.5 ± 0.6 kcal/mol   ΔE = -27.0 ± 0.6 kcal/mol
→ C=C=C(S)C=C(C)C: activation energy 37.7 ± 0.6 kcal/mol   ΔE = -13.1 ± 0.6 kcal/mol
→ C=C(C)CC(C)=C=S: activation energy 50.2 ± 0.6 kcal/mol   ΔE = -23.4 ± 0.6 kcal/mol
→ C=C=C(S)CC(=C)C: activation energy 64.5 ± 2.1 kcal/mol   ΔE = -10.8 ± 0.6 kcal/mol

C#C/N=C(/Cl)CF
→ C=C=N/C(Cl)=C/F: activation energy 50.1 ± 0.5 kcal/mol   ΔE = -9.8 ± 0.5 kcal/mol
→ C=C(Cl)N=C=CF: activation energy 80.8 ± 2.1 kcal/mol   ΔE = -1.6 ± 0.5 kcal/mol

C[C@@]12C=NOO[C@@H]1[C@H]2Cl
→ C/C(=C/N=O)C(Cl)C=O: activation energy 4.3 ± 2.1 kcal/mol   ΔE = -50.3 ± 0.6 kcal/mol
→ C[C@]1(C=O)C=NO[C@@H]1Cl: activation energy 14.1 ± 2.2 kcal/mol   ΔE = -73.3 ± 0.6 kcal/mol

CCC(N)(CC)CC(C)O
→ C=CCC(N)(CC)CC.O: activation energy 73.4 ± 0.7 kcal/mol   ΔE = +18.1 ± 0.7 kcal/mol
→ CC=O.CCC(C)(N)CC: activation energy 94.0 ± 0.7 kcal/mol   ΔE = +16.0 ± 0.7 kcal/mol
→ C/C=C(/N)CC.CC(C)O: activation energy 97.8 ± 0.8 kcal/mol   ΔE = +21.7 ± 0.7 kcal/mol
→ C/C=C(\N)CC.CC(C)O: activation energy 102.3 ± 0.7 kcal/mol   ΔE = +20.3 ± 0.7 kcal/mol
→ C/C=C(\N)CC(C)O.CC: activation energy 110.4 ± 0.7 kcal/mol   ΔE = +18.3 ± 0.7 kcal/mol
→ C.CCC(N)(/C=C/O)CC: activation energy 117.0 ± 0.7 kcal/mol   ΔE = +23.2 ± 0.7 kcal/mol
→ CC[C@@H](N)[C@H](C)C[C@H](C)O: activation energy 127.9 ± 0.7 kcal/mol   ΔE = +4.4 ± 0.7 kcal/mol

CC/N=C1\NC1(F)SC
→ CSC(=N)F.[C-]#[N+]CC: activation energy 26.2 ± 0.6 kcal/mol   ΔE = -11.9 ± 0.6 kcal/mol
→ CC/N=C1N=C\1SC.F: activation energy 50.7 ± 0.6 kcal/mol   ΔE = +7.7 ± 0.6 kcal/mol
→ CC/N=C1N=C\1F.CS: activation energy 55.7 ± 0.6 kcal/mol   ΔE = +28.6 ± 0.6 kcal/mol
→ CC/N=C\N=C(/F)SC: activation energy 71.6 ± 2.1 kcal/mol   ΔE = -29.7 ± 0.6 kcal/mol

CCC(O)C(C)(C)N
→ C=C(C)C(O)CC.N: activation energy 73.0 ± 0.6 kcal/mol   ΔE = +17.4 ± 0.6 kcal/mol
→ CC[C-](O)C(C)(C)[NH3+]: activation energy 75.3 ± 0.6 kcal/mol   ΔE = +71.2 ± 0.6 kcal/mol
→ CC.CC(C)(N)C=O: activation energy 88.7 ± 0.6 kcal/mol   ΔE = +13.6 ± 0.6 kcal/mol
→ CC(C)N.CCC=O: activation energy 95.8 ± 0.6 kcal/mol   ΔE = +15.9 ± 0.6 kcal/mol
→ C.CCC(O)C(C)=N: activation energy 104.2 ± 0.6 kcal/mol   ΔE = +11.6 ± 0.6 kcal/mol

C=C(C)/C(=C\OC)NSN
→ C=C(C)C(=N)COC.N=S: activation energy 38.4 ± 0.7 kcal/mol   ΔE = +29.5 ± 0.7 kcal/mol
→ C=C(C)C(=N)/C=[O+]/C.N[S-]: activation energy 40.5 ± 2.1 kcal/mol   ΔE = +34.5 ± 2.1 kcal/mol
→ C=C(C)/C(COC)=N\SN: activation energy 59.2 ± 0.7 kcal/mol   ΔE = -4.5 ± 0.7 kcal/mol

CC1(C)SCC[C@@H]2C[C@@H]21
→ C=C1CCSC(C)(C)C1: activation energy 72.4 ± 2.1 kcal/mol   ΔE = -10.8 ± 0.6 kcal/mol
→ C=C1CCCSC1(C)C: activation energy 74.8 ± 2.1 kcal/mol   ΔE = -8.4 ± 0.6 kcal/mol
→ CC1(C)CC=CCCS1: activation energy 82.5 ± 0.8 kcal/mol   ΔE = -4.2 ± 0.6 kcal/mol
→ CC1(C)C=CCCCS1: activation energy 87.2 ± 0.6 kcal/mol   ΔE = -2.7 ± 0.6 kcal/mol
→ C=C(C)SCCC1CC1: activation energy 111.5 ± 0.6 kcal/mol   ΔE = +18.6 ± 0.6 kcal/mol